Isomers, calculated energies in kcal/mol (gas phase, no zero-point energy; best shapes found; machine-learned potential)

CC1=[O+]CC(CF)O1  0.0
CC(=O)/[O+]=C(\C)CF  17.7 ± 0.6
CC(=O)[O+]1CC1CF  41.7 ± 0.6
C=C(O)[O+]1CC1CF  63.7 ± 0.6

COC1(CN)COC(=S)CO1  0.0
CO/C(=C/N)COC(=S)CO  11.5 ± 0.8
CO/C(=C\OC(=S)CO)CN  15.9 ± 0.8
COC(C=O)(CN)OCC=S  17.3 ± 0.8
COC(CN)(CO)OC=C=S  30.6 ± 0.8

C=NC1=C(C)OCO1  0.0
CC12CN=C1OCO2  22.0 ± 0.6
[CH2-]/[O+]=C(\C)CN=C=O  30.5 ± 0.6

ON=C(S)S  0.0
OC(S)N=S  1.1 ± 2.0
ON(S)C=S  11.8 ± 0.3
O/[N+]([S-])=C/S  15.2 ± 0.4
O=NC(S)S  20.2 ± 0.3
ON1SC1S  24.6 ± 0.3